Computed activation energies (electronic energies, gas phase; relative to separate molecules; closed-shell steps only)

CC1(OO)[SiH2]N1NN
→ CC(=O)[SiH2]/N=N/N.O: activation energy 62 ± 2 kJ/mol  (loss of water)
→ CC(=O)N(NN)[SiH2]O: activation energy 62 ± 2 kJ/mol
→ CC(=O)[N+](=[SiH2])NN.[OH-]: activation energy 70 ± 2 kJ/mol  (loss of hydroxide)

* * *

C=[N+]1[BH-]2C(C)SC(=O)C21C
→ C=C[BH-]1[N+](=C)C1(C)C(O)=S: activation energy 271 ± 3 kJ/mol
→ C=[N+]1[BH-](C(C)=S)C1(C)C=O: activation energy 345 ± 3 kJ/mol

* * *

C=C(Br)C1=C=NCO1
→ BrC1=C2OCN=C2C1: activation energy 51 ± 9 kJ/mol  (ring closure (ring of 4))

* * *

CO[C@]1(C)C(N)=C[C@H]1F
→ CO/C(C)=C(N)/C=C/F: activation energy 125 ± 3 kJ/mol  (ring opening)
→ C=O.CC1=C(N)CC1F: activation energy 214 ± 3 kJ/mol  (loss of formaldehyde)
→ C=C1C(N)=CC1F.CO: activation energy 298 ± 3 kJ/mol  (loss of methanol)
→ CO[C@]1(C)C(=N)C[C@H]1F: activation energy 335 ± 3 kJ/mol  ([1,3] hydrogen shift)

* * *

C=C1COC(C=O)N1N
→ NN=C1COC=COC1: activation energy 193 ± 3 kJ/mol  ([3,3] sigmatropic shift)
→ C=C1CO/C(=C/O)N1N: activation energy 247 ± 3 kJ/mol
→ C=C1COC(C=O)=N1.N: activation energy 261 ± 3 kJ/mol  (loss of ammonia)
→ C/C(COC=C=O)=N\N: activation energy 287 ± 9 kJ/mol
→ C=C(C)N(N)C(=O)C=O: activation energy 326 ± 3 kJ/mol

* * *

NC/C=C\C=O.[CH2-][S+](C)C
→ C[S+](C)CC(/C=C\[O-])CN: activation energy 30 ± 3 kJ/mol  (addition)

* * *

C[C@]1(Br)CCCC[C@@H]1O
→ C[C@]1(CBr)CCC[C@@H]1O: activation energy 254 ± 3 kJ/mol
→ CCCCC(C)(Br)C=O: activation energy 392 ± 3 kJ/mol
→ CC(Br)CCCCC=O: activation energy 393 ± 3 kJ/mol

* * *

CC(N)NCCF
→ C/C=N/CCF.N: activation energy 241 ± 2 kJ/mol  (loss of ammonia)
→ CC=N.NCCF: activation energy 241 ± 2 kJ/mol
→ CC1NCCN1.F: activation energy 269 ± 2 kJ/mol  (loss of hydrogen fluoride)
→ C=CNC(C)N.F: activation energy 274 ± 2 kJ/mol  (loss of hydrogen fluoride)
→ C=CN.NCCF: activation energy 298 ± 2 kJ/mol
→ CC(N)[NH2+]C[CH-]F: activation energy 308 ± 2 kJ/mol  ([1,3] hydrogen shift)
→ C=NC(C)N.CF: activation energy 352 ± 9 kJ/mol  (loss of fluoromethane)

* * *

CCC1CC=C1N
→ C=C/C(N)=C/CC: activation energy 146 ± 2 kJ/mol  (ring opening)
→ C=C/C(N)=C\CC: activation energy 162 ± 2 kJ/mol  (ring opening)
→ CCC1CCC1=N: activation energy 327 ± 2 kJ/mol  ([1,3] hydrogen shift)
→ CCCCC=C=N: activation energy 382 ± 2 kJ/mol

* * *

CC1(C)CN=C1O[SiH3]
→ CC1(C)CN([SiH3])C1=O: activation energy 93 ± 2 kJ/mol  ([1,3] shift of a group)
→ C=C(C)C.N#CO[SiH3]: activation energy 283 ± 9 kJ/mol  (retro-[2+2] cycloaddition)

* * *

OCCC1=COCO1
→ C=C1COCO1.C=O: activation energy 181 ± 1 kJ/mol  (loss of formaldehyde)
→ O=C(CCO)C1CO1: activation energy 233 ± 1 kJ/mol  ([1,3] shift of a group)
→ O=CC1(CCO)CO1: activation energy 239 ± 1 kJ/mol  ([1,3] shift of a group)
→ OCCC1=[O+][CH-]OC1: activation energy 294 ± 2 kJ/mol  (hydrogen shift)
→ C=CC1=COCO1.O: activation energy 295 ± 1 kJ/mol  (loss of water)
→ C1C[C@H]2OCO[C@@H]2O1: activation energy 297 ± 1 kJ/mol
→ C=O.CC1=COCO1: activation energy 391 ± 1 kJ/mol  (loss of formaldehyde)

* * *

CC(=O)/[O+]=C/C1CC1
→ CC1=[O+]C(C2CC2)O1: activation energy 86 ± 1 kJ/mol  (ring closure (ring of 4))
→ C1[O+]=C1OCC1CC1: activation energy 301 ± 1 kJ/mol